Calculated relative energies of isomers, kcal/mol (gas phase, no zero-point energy; best shapes found; ±0.5 kcal/mol)

| isomer | energy |
|---|---|
| N=CCPN | 0 |
| NC1CP1N | 4 |
| N=PCCN | 6 |
| C=P(N)=CN | 40 |

---

| isomer | energy |
|---|---|
| CC(O)/C=C(\[O-])O | 0 |
| CC(O)/C=C(/[O-])O | 2 |
| CC([O-])CC(=O)O | 9 |
| C[C@H]1C[C@@]([O-])(O)O1 | 15 |

---

| isomer | energy |
|---|---|
| CC#CC(=O)SCOC | 0 |
| CC1=C=C(O)SCOC1 | 9 |
| C=C=C=C(O)SCOC | 26 |

---

| isomer | energy |
|---|---|
| C=CCCC[SiH](C)C=O | 0 |
| C[C@H]1CC[C@@H]1[Si@@H](C)C=O | 3 |
| C[Si@H]1[C@@H](O)C[C@H]2CC[C@@H]21 | 6 |